Isomers, calculated energies in kcal/mol (gas phase, electronic energies; best shapes found; machine-learned potential, ±0.7 kcal/mol)

isomer,energy
ON1COC(=S)C1F,0
O=N[C@H]1CO[C@]1(F)S,29
ON(F)C1COC1=S,48

isomer,energy
CO[SiH2][C@H]1OC[C@](N)(F)O1,0
CO[SiH2]C(O)OCC(=N)F,10
CO[SiH2]C(OC)OC(=N)F,11
CO/[SiH]=C\OCC(N)(O)F,33

isomer,energy
CC1(C)CNC=CC1(S)C=O,0
C=C1SC1(C=O)C(C)(C)CN,22
C#C[C@]1(S)[C@H](O)NCC1(C)C,28
C#CC(S)(C=O)C(C)(C)CN,37
CC1(C)C(N)C[C-]2[SH+]C21C=O,60

isomer,energy
Clc1nc[nH]n1,0
Clc1ncn[nH]1,0
ClC1=NCN=N1,27